Calculated reaction energies (gas phase, electronic energies; reactants and products apart; closed-shell steps only)

N=C([O-])CC1CO1

| product | reaction energy (kcal/mol) | kind |
|---|---|---|
| O=C1CC(C[O-])N1 | 2.8 ± 0.5 |  |
| O=C1CC([O-])CN1 | -16.5 ± 0.5 | [1,5] shift of a group |
| NC(=O)C[C-]1CO1 | 32.9 ± 0.5 | [1,4] hydrogen shift |
| N/C([O-])=C/C1CO1 | 9.0 ± 0.5 | [1,3] hydrogen shift |
| N=C([O-])/C=C\CO | -19.2 ± 0.5 |  |
| NC(=O)C/C=C/[O-] | -24.6 ± 0.5 |  |
| O=C1C[CH-]OCN1 | 26.1 ± 0.5 | [1,4] shift of a group |

CC(C)(O)P1NCS1

| product | reaction energy (kcal/mol) | kind |
|---|---|---|
| C=[NH+]P([S-])C(C)(C)O | 3.3 ± 0.6 | ring opening |
| CC(C)(O)/P=[NH+]/C[S-] | 37.8 ± 2.1 | ring opening |
| CC(C)(O)/P=[NH+]\C[S-] | 40.6 ± 2.1 | ring opening |
| C=S.CC(C)(O)P=N | 37.2 ± 0.6 | retro-[2+2] cycloaddition |

C=C=C(C#N)C(C)C

| product | reaction energy (kcal/mol) | kind |
|---|---|---|
| C#CC(=C=N)C(C)C | 26.1 ± 0.6 | [1,5] hydrogen shift |
| C=C=C1C(=N)CC1C | 20.1 ± 0.6 |  |

C=C=C1OC(F)=C=CS1

| product | reaction energy (kcal/mol) | kind |
|---|---|---|
| C#CC(=O)F.C=C=C=S | -8.1 ± 0.7 | retro-[4+2] cycloaddition |
| C#CC1(F)OC(=S)C1=C | -29.5 ± 0.7 | [3,3] sigmatropic shift |
| C=C1[C]SC=C1C(=O)F | -52.1 ± 0.6 | [2,3] sigmatropic shift |

CNOC1=CCC=C=N1

| product | reaction energy (kcal/mol) | kind |
|---|---|---|
| C=N.O=C1CCC=C=N1 | -37.9 ± 0.6 |  |
| CNOC1=N[C]C=CC1 | 2.1 ± 2.1 | [1,6] hydrogen shift |
| CNOC1=NC#CCC1 | 12.2 ± 0.6 | [1,5] hydrogen shift |

C1NC2=C1CS2

| product | reaction energy (kcal/mol) | kind |
|---|---|---|
| C=C1CNC1=S | -52.4 ± 0.4 | ring opening |
| C=C1CSC1=N | -57.0 ± 0.4 | ring opening |
| [CH-]1[NH+]=C2SCC12 | 6.7 ± 0.4 | [1,2] hydrogen shift |

C=C=C(F)C(=N)OCCl

| product | reaction energy (kcal/mol) | kind |
|---|---|---|
| C#C/C(F)=C(\N)OCCl | 13.1 ± 0.6 | [1,5] hydrogen shift |
| C=C=C(F)C#N.OCCl | 13.8 ± 0.6 |  |
| CC#CF.N#COCCl | 41.6 ± 0.6 |  |
| CC1=C(F)C(OCCl)=N1 | 28.6 ± 0.7 |  |
| FC1=CCN=C1OCCl | -27.8 ± 0.6 |  |

CN1COC2(CN2)C1

| product | reaction energy (kcal/mol) | kind |
|---|---|---|
| CN(CO)CC1=NC1 | 15.1 ± 0.6 |  |
| C/N=C1/CN(C)CO1 | -21.2 ± 0.6 |  |
| CN1C=C(CN)OC1 | -11.1 ± 0.6 |  |

NCOCO.O=S=C1NC1=O

| product | reaction energy (kcal/mol) | kind |
|---|---|---|
| N=C(O)C(OCOCN)=S=O | -41.2 ± 0.8 |  |

NCOC(O)CCS

| product | reaction energy (kcal/mol) | kind |
|---|---|---|
| NCO.O=CCCS | 13.3 ± 0.6 |  |
| C=N.OC(O)CCS | 18.4 ± 0.6 |  |
| C=CC(O)OCN.S | 23.8 ± 0.6 | loss of hydrogen sulfide |
| C=S.CC(O)OCN | 25.9 ± 0.6 |  |

O=COC(=O)/C=C/CO

| product | reaction energy (kcal/mol) | kind |
|---|---|---|
| O=C=CC(CO)OC=O | 7.9 ± 0.4 | [3,3] sigmatropic shift |
| O=C=C=CCO.O=CO | 37.9 ± 0.4 | loss of formic acid |
| O=C=CCCO.O=C=O | -8.6 ± 0.4 | loss of carbon dioxide |
| O=COC(=O)CC1CO1 | 12.3 ± 0.4 |  |
| O=COC(O)=C=CCO | 36.0 ± 0.4 | [1,3] hydrogen shift |

C=C(S)C(N)([SiH3])OC

| product | reaction energy (kcal/mol) | kind |
|---|---|---|
| C=C([S-])C(=[NH2+])[SiH3].CO | 20.7 ± 0.6 | loss of methanol |
| C/C(S)=C(\N)[SiH3].C=O | 6.1 ± 0.6 | loss of formaldehyde |
| C=C(S)C(=N)[SiH3].CO | 15.2 ± 0.6 | loss of methanol |
| COC(N)([SiH3])C(C)=S | -1.4 ± 0.6 | [1,3] hydrogen shift |